Calculated reactions (gas phase, electronic energies; relative to separate molecules; machine-learned potential)

Reactions of C[C@@H]1C=C=NC[Si@]1(N)[C@@H](C)Cl

| product | barrier (kcal/mol) | kind |
|---|---|---|
| C=C[Si@@]1(N)CN=C=C[C@H]1C.Cl | 51.2 ± 0.8 | loss of hydrogen chloride |
| C=N[C]/C=C(/C)[Si@@H](N)[C@@H](C)Cl | 62.7 ± 0.8 |  |
| CN=C=C[C@@H](C)[Si](=N)[C@@H](C)Cl | 81.4 ± 0.8 |  |

* * *

Reactions of C=C(O)C#N.C=C1CC=CP1

| product | barrier (kcal/mol) | kind |
|---|---|---|
| C=C(O)C#N.Cc1ccc[pH]1 | 38.7 ± 0.8 |  |
| C#N.C=C1CC(C(=C)O)C=P1 | 61.8 ± 2.2 |  |
| C=CO.N#CCc1ccc[pH]1 | 62.1 ± 0.8 |  |

* * *

Reactions of C[C@@H]([SiH3])[C@]1(O)N=CS1

| product | barrier (kcal/mol) | kind |
|---|---|---|
| CC([SiH3])/C(O)=N\C=S | 4.2 ± 0.6 | ring opening |
| C#N.CC([SiH3])C(O)=S | 42.5 ± 0.6 | retro-[2+2] cycloaddition |

* * *

Reactions of CCCN(C)CCl

| product | barrier (kcal/mol) | kind |
|---|---|---|
| CCC(Cl)N(C)C | 42.8 ± 0.5 |  |
| C=NC.CCCCl | 77.9 ± 0.5 |  |
| C=NCCC.CCl | 81.9 ± 0.5 | loss of chloromethane |

* * *

Reactions of CC(=O)C(F)=C=C=S

| product | barrier (kcal/mol) | kind |
|---|---|---|
| CC1=C(F)C2=C(O1)S2 | 46.9 ± 0.6 |  |
| C=C([O-])/C(F)=C/C#[S+] | 51.9 ± 2.1 | [1,4] hydrogen shift |
| CC1=C(F)C#CSO1 | 63.9 ± 2.1 | ring closure (ring of 6) |
| C=C(O)C(F)=C=C=S | 70.7 ± 0.6 | [1,3] hydrogen shift |
| CC(=C=S)C(F)=C=O | 83.1 ± 2.2 | [1,3] shift of a group |

* * *

Reactions of C=C(CS)OC.CS/C(C)=C/S

| product | barrier (kcal/mol) | kind |
|---|---|---|
| CO[C@@](C)(CS)[C@](C)(C=S)SC | 21.5 ± 0.8 | addition |
| C=C(SC)[C@@H](S)C[C@H](CS)OC | 38.9 ± 0.8 | addition |